Computed reactions, easiest found (gas phase, no zero-point energy; reactants and products apart; closed-shell steps only)

From N#C/C(N)=C\Br.O=C1SOC([O-])=C=[S+]1
* N#CC(=[NH2+])C(Br)C1=C([O-])OSC(=O)S1, reaction energy -31.1 ± 2.4 kcal/mol; barrier -0.5 ± 1.0 kcal/mol

* * *

From CCC1N=C(C)CCN1
* C=C.CC1CCNC=N1, reaction energy 23.0 ± 0.6 kcal/mol; barrier 60.8 ± 0.7 kcal/mol
* C=NC(CC)NC(=C)C, reaction energy 20.8 ± 0.6 kcal/mol; barrier 68.2 ± 0.6 kcal/mol
* C/C=C/N=C(/C)CCN, reaction energy 17.1 ± 0.6 kcal/mol; barrier 76.1 ± 0.6 kcal/mol
* C=C=NC(CC)NCC, reaction energy 31.0 ± 0.6 kcal/mol; barrier 108.1 ± 0.6 kcal/mol

* * *

From CCCPOC.O=C=C1CNN1
* CCCP(OC)C1(C=O)CNN1, reaction energy -41.9 ± 0.8 kcal/mol; barrier 21.0 ± 0.8 kcal/mol